Lowest calculated barriers found (electronic energies, gas phase; products apart; closed-shell steps only; ±0.7 kcal/mol)

From C=C(C)C(Cl)(C=C=O)CF

| product | barrier (kcal/mol) | reaction energy (kcal/mol) | kind |
|---|---|---|---|
| C[C@]12CC(=O)[C@H]1[C@]2(Cl)CF | 23 | 3 |  |
| C=C(C)/C(=C/C(=O)Cl)CF | 31 | -13 | [1,3] shift of a group |
| CC1=CC(=O)CC1(Cl)CF | 54 | -32 |  |
| C#COC/C(C)=C(\Cl)CF | 63 | 42 | [3,3] sigmatropic shift |
| C=C1CC(O)=CC1(Cl)CF | 75 | -14 |  |

From O=C=C1CC(F)N1C(=O)Cl

| product | barrier (kcal/mol) | reaction energy (kcal/mol) | kind |
|---|---|---|---|
| F.O=C=C1C=CN1C(=O)Cl | 65 | 23 | loss of hydrogen fluoride |
| O=C1O[C@H](Cl)N2C1=C[C@H]2F | 74 | 12 |  |

From COC(=N)C(=N)S

| product | barrier (kcal/mol) | reaction energy (kcal/mol) | kind |
|---|---|---|---|
| COC(=N)C(N)=S | 34 | -13 | [1,3] hydrogen shift |
| CO.N#CC(=N)S | 66 | 20 | loss of methanol |